Computed reactions, easiest found (electronic energies, gas phase; reactants and products apart; closed-shell steps only; machine-learned potential)

# C=NCCC1=CC1(O)CO
1. C=NCCC(=C)C(=O)CO; barrier 42.0 ± 0.7 kcal/mol, ΔE = -37.6 ± 0.7 kcal/mol
2. C=NCC/C=C/C(=O)CO; barrier 46.9 ± 0.7 kcal/mol, ΔE = -37.2 ± 0.7 kcal/mol
3. OC[C@@]1(O)C2=CCNC[C@H]21; barrier 59.2 ± 0.7 kcal/mol, ΔE = -5.2 ± 0.7 kcal/mol
4. C=NC/C=C1C=C\1CO.O; barrier 70.2 ± 0.7 kcal/mol, ΔE = +28.3 ± 0.7 kcal/mol

# CCC1(Cl)C=C1.CCCC1=CS1
1. CC/C=C1\S[C@@H]1[C@@H]1C[C@@]1(Cl)CC; barrier 15.3 ± 0.9 kcal/mol, ΔE = -70.9 ± 0.8 kcal/mol
2. CC[C@@]1(Cl)C[C@H]1[C@@H](C)CC1=CS1; barrier 77.1 ± 0.8 kcal/mol, ΔE = -46.9 ± 0.8 kcal/mol

# OCC1C=C[NH+]=C1c1ccc(F)cc1
1. OCC1C=[NH+]C(c2ccc(F)cc2)=C1; barrier 32.4 ± 1.0 kcal/mol, ΔE = +7.4 ± 1.0 kcal/mol

# N#CPCl
1. ClP1C=N1; barrier 59.6 ± 2.0 kcal/mol, ΔE = +14.0 ± 0.3 kcal/mol
2. ClP1#CN1; barrier 65.5 ± 0.3 kcal/mol, ΔE = +41.2 ± 0.3 kcal/mol
3. N=C=PCl; barrier 68.6 ± 0.3 kcal/mol, ΔE = +16.2 ± 0.3 kcal/mol
4. P=C=NCl; barrier 74.7 ± 2.1 kcal/mol, ΔE = +57.7 ± 0.3 kcal/mol
5. ClC1=NP1; barrier 82.3 ± 2.0 kcal/mol, ΔE = +38.7 ± 0.3 kcal/mol

# NC1CN1N.O=CCP
1. N[C@@H]1CN1N[C@H](O)CP; barrier 28.0 ± 0.6 kcal/mol, ΔE = -14.8 ± 0.6 kcal/mol
2. NN1C[C@@H]1N[C@@H](O)CP; barrier 31.2 ± 0.6 kcal/mol, ΔE = -11.5 ± 0.6 kcal/mol
3. NN1C[C@@H]1N[C@H](O)CP; barrier 34.7 ± 0.6 kcal/mol, ΔE = -12.1 ± 0.6 kcal/mol
4. CP.NC1CN1NC=O; barrier 70.4 ± 0.6 kcal/mol, ΔE = -10.4 ± 0.6 kcal/mol

# C/C(=C\N)C(C)C=C=O
1. CC1=C(N)C(=O)CC1C; barrier 45.3 ± 0.6 kcal/mol, ΔE = -35.3 ± 0.6 kcal/mol
2. C=C1[C@@H](N)C(=O)C[C@H]1C; barrier 61.8 ± 0.6 kcal/mol, ΔE = -19.5 ± 0.6 kcal/mol
3. C=C(C)/C(C)=C/N.[C-]#[O+]; barrier 67.8 ± 0.6 kcal/mol, ΔE = -5.3 ± 0.7 kcal/mol

# C[SiH2]C1(F)CCNC1=O
1. C[SiH2]OC1=C(F)CCN1; barrier 40.7 ± 0.6 kcal/mol, ΔE = +4.8 ± 0.6 kcal/mol
2. C[Si@@H](F)[C@H]1CCNC1=O; barrier 46.7 ± 0.6 kcal/mol, ΔE = -59.7 ± 0.6 kcal/mol
3. C[SiH2]C1(F)CCN=C1O; barrier 53.0 ± 0.6 kcal/mol, ΔE = +11.7 ± 0.6 kcal/mol
4. C[SiH2]C1=CCNC1=O.F; barrier 56.0 ± 0.6 kcal/mol, ΔE = +1.7 ± 0.6 kcal/mol
5. C[SiH2]C(F)(C=O)CC=N; barrier 92.4 ± 0.6 kcal/mol, ΔE = +28.9 ± 0.6 kcal/mol
6. C=CC(F)([SiH2]C)C(N)=O; barrier 95.9 ± 0.6 kcal/mol, ΔE = +8.9 ± 0.6 kcal/mol
7. C[SiH2]C(F)CCN=C=O; barrier 103.0 ± 0.6 kcal/mol, ΔE = +12.5 ± 0.6 kcal/mol
8. C=NC(=O)C(C)(F)[SiH2]C; barrier 113.9 ± 0.7 kcal/mol, ΔE = +25.0 ± 0.6 kcal/mol

# CCC1=C(C)CCC(C)=C1C
1. CCC1=C(C)C(C)CC=C1C; barrier 45.5 ± 0.4 kcal/mol, ΔE = -0.3 ± 0.4 kcal/mol
2. CCC1=C(C)[C@@H](C)[C@H]2C[C@@]12C; barrier 67.3 ± 0.5 kcal/mol, ΔE = +8.9 ± 0.5 kcal/mol
3. CC[C@@]12C(C)=CC[C@]1(C)[C@H]2C; barrier 73.5 ± 0.6 kcal/mol, ΔE = +10.1 ± 0.5 kcal/mol
4. C.C=C1CCC(C)=C(C)C1=C; barrier 78.7 ± 2.0 kcal/mol, ΔE = +17.4 ± 0.4 kcal/mol